Computed reactions, easiest found (gas phase, no zero-point energy; reactants and products apart; closed-shell steps only; from a machine-learned potential)

C#N.C=CCC(=O)Cl

| product | barrier (eV) | reaction energy (eV) | kind |
|---|---|---|---|
| N=CC/C=C/C(=O)Cl | 1.42 ± 0.03 | -0.48 ± 0.02 | addition |
| C=C/C=C(/Cl)OC=N | 1.69 ± 0.02 | +0.34 ± 0.02 | addition |
| C=NC/C=C/C(=O)Cl | 1.84 ± 0.02 | -0.13 ± 0.02 | addition |
| C=C/C=C(\Cl)OC=N | 1.86 ± 0.03 | +0.34 ± 0.02 | addition |
| C=CC/C=N\C(=O)Cl | 2.11 ± 0.02 | -0.31 ± 0.02 |  |
| C=CC/N=C\C(=O)Cl | 2.37 ± 0.03 | +0.14 ± 0.02 |  |
| [C-]#[N+]C(O)(Cl)CC=C | 2.69 ± 0.03 | +0.56 ± 0.02 | addition |
| O=C(Cl)CC1CC=N1 | 2.96 ± 0.09 | -0.09 ± 0.02 | [2+2] cycloaddition |

C=CO.CC(=O)NCC(=O)Cl

| product | barrier (eV) | reaction energy (eV) | kind |
|---|---|---|---|
| CC(=O)NCC(O)(Cl)CC=O | 0.65 ± 0.03 | -0.93 ± 0.03 | addition |
| CC(O)(CC=O)NCC(=O)Cl | 1.18 ± 0.03 | -0.27 ± 0.03 | addition |
| CC(=O)NCC(O)CC(=O)Cl | 2.16 ± 0.03 | -1.22 ± 0.03 |  |
| CC(=O)C(O)CNCC(=O)Cl | 2.91 ± 0.04 | -0.20 ± 0.03 |  |
| CC(=O)N(CCO)CC(=O)Cl | 3.20 ± 0.03 | -0.67 ± 0.03 | addition |
| C=COC(=O)Cl.CNC(C)=O | 3.56 ± 0.03 | +0.06 ± 0.03 |  |

C=CCC(=O)Cl.NN

| product | barrier (eV) | reaction energy (eV) | kind |
|---|---|---|---|
| C=CCC(O)(Cl)NN | 1.30 ± 0.02 | -0.59 ± 0.02 | addition |
| CC(CC(=O)Cl)NN | 2.18 ± 0.02 | -1.05 ± 0.02 | addition |
| C=CC.NNC(=O)Cl | 2.99 ± 0.03 | -0.55 ± 0.02 |  |

C/C=C(/COC)ON

| product | barrier (eV) | reaction energy (eV) | kind |
|---|---|---|---|
| C=C(CC)ON.C=O | 2.15 ± 0.03 | +0.33 ± 0.02 | loss of formaldehyde |
| C=CC(=C)ON.CO | 3.93 ± 0.03 | +0.58 ± 0.02 | loss of methanol |

C=C(C)CC(=O)Cl

| product | barrier (eV) | reaction energy (eV) | kind |
|---|---|---|---|
| C=C(C)C=C=O.Cl | 1.96 ± 0.02 | +1.07 ± 0.02 | loss of hydrogen chloride |
| CC(C)=CC(=O)Cl | 2.83 ± 0.02 | -0.15 ± 0.02 |  |
| C=C1CC(O)(Cl)C1 | 3.15 ± 0.09 | +0.98 ± 0.02 |  |
| C=C(C)C(Cl)C=O | 3.17 ± 0.02 | +0.56 ± 0.02 |  |
| C=C(C)/C=C(/O)Cl | 3.20 ± 0.02 | +0.77 ± 0.02 | [1,3] hydrogen shift |
| C=C(C)CCl.[C-]#[O+] | 3.39 ± 0.02 | +0.49 ± 0.02 | loss of carbon monoxide |
| C=C(O)Cl.C=C=C | 3.41 ± 0.02 | +2.46 ± 0.02 |  |
| C=C1COC(Cl)C1 | 3.65 ± 0.09 | +0.47 ± 0.02 |  |

CCO.O=C(Cl)CC1CCC1

| product | barrier (eV) | reaction energy (eV) | kind |
|---|---|---|---|
| CCOC(O)(Cl)CC1CCC1 | 1.60 ± 0.03 | -0.30 ± 0.03 | addition |

C=C1CNC1C(=O)Cl

| product | barrier (eV) | reaction energy (eV) | kind |
|---|---|---|---|
| C=C1CNC1=C=O.Cl | 2.16 ± 0.02 | +1.56 ± 0.02 | loss of hydrogen chloride |
| C=C1CN[C@@H]2O[C@]12Cl | 2.30 ± 0.03 | +0.23 ± 0.02 |  |
| C=C1C=NC1C=O.Cl | 2.50 ± 0.02 | +1.08 ± 0.02 | loss of hydrogen chloride |
| C#CCN/C=C(\O)Cl | 3.25 ± 0.02 | +1.15 ± 0.02 |  |
| C=C1CN/C1=C(/O)Cl | 3.25 ± 0.02 | +0.71 ± 0.02 | [1,3] hydrogen shift |
| C[C@@]12CN1[C@H]2C(=O)Cl | 3.61 ± 0.03 | +0.67 ± 0.02 |  |

CCC(=O)Cl.CN=[N+]=[N-]

| product | barrier (eV) | reaction energy (eV) | kind |
|---|---|---|---|
| CCC1(Cl)ON=NN1C | 1.06 ± 0.03 | +0.24 ± 0.03 | [3+2] cycloaddition |
| CCC(=O)N(C)/N=N\Cl | 1.20 ± 0.03 | +0.40 ± 0.03 |  |
| CCC1(Cl)N=NN(C)O1 | 1.55 ± 0.03 | +0.85 ± 0.03 | [3+2] cycloaddition |
| CCC(Cl)(N=[N+]=[N-])OC | 3.32 ± 0.03 | -0.02 ± 0.03 |  |

CC1=C(C)SC(C)(F)C1

| product | barrier (eV) | reaction energy (eV) | kind |
|---|---|---|---|
| Cc1cc(C)c(C)s1.F | 2.00 ± 0.03 | -0.08 ± 0.03 | loss of hydrogen fluoride |
| C=C(F)C/C(C)=C(/C)S | 2.84 ± 0.03 | +1.06 ± 0.03 |  |
| C=C(F)CC(C)C(C)=S | 3.11 ± 0.03 | +0.98 ± 0.03 |  |
| CC(=S)C(C)/C=C(\C)F | 3.69 ± 0.03 | +0.92 ± 0.03 |  |
| CC(=S)C(C)/C=C(/C)F | 3.78 ± 0.03 | +0.85 ± 0.03 |  |
| CC(=S)C/C(C)=C(/C)F | 3.84 ± 0.03 | +0.82 ± 0.03 |  |

CC(CC#N)C1CCC1

| product | barrier (eV) | reaction energy (eV) | kind |
|---|---|---|---|
| C=C=N.C=CC1CCC1 | 3.22 ± 0.03 | +2.30 ± 0.03 |  |
| C=C(CC)C(C)CC#N | 3.46 ± 0.09 | -0.16 ± 0.03 |  |
| CC1C[C]NC12CCC2 | 4.07 ± 0.03 | +1.65 ± 0.03 |  |
| CC(C=C=N)C1CCC1 | 4.07 ± 0.03 | +1.21 ± 0.03 |  |
| [C]1CC(C2CCC2)CN1 | 4.19 ± 0.03 | +1.80 ± 0.03 |  |

C1=CCC=C1.COCC(=O)Cl

| product | barrier (eV) | reaction energy (eV) | kind |
|---|---|---|---|
| CO/C=C(\Cl)OC1C=CCC1 | 1.68 ± 0.03 | +0.32 ± 0.03 | addition |
| CO/C=C(\Cl)OC1CC=CC1 | 1.86 ± 0.03 | +0.29 ± 0.03 | addition |
| CO[C@@H](C(=O)Cl)[C@@H]1C=CCC1 | 1.93 ± 0.03 | -0.94 ± 0.03 | addition |
| COCC(Cl)OC1C=CC=C1 | 2.16 ± 0.04 | +0.27 ± 0.03 | addition |
| O=C(Cl)COCC1C=CCC1 | 2.48 ± 0.03 | -0.93 ± 0.03 | addition |

CN(C)C.O=C(Cl)CC1CC1

| product | barrier (eV) | reaction energy (eV) | kind |
|---|---|---|---|
| CCl.CN(C)C(=O)CC1CC1 | 2.44 ± 0.03 | -0.45 ± 0.03 |  |